Easiest reactions found, calculated (electronic energies, gas phase; products apart; from a machine-learned potential, ±0.6 kcal/mol)

Start: CCC1(C=O)OC(=O)S1
- CCC(=O)C=O.O=C=S: energy change -3.4 kcal/mol, barrier 32.8 kcal/mol
- CCC(=S)C=O.O=C=O: energy change -8.6 kcal/mol, barrier 33.2 kcal/mol
Start: C=C(CO)/C(Cl)=C/C
- CC1CC(CO)=C1Cl: energy change 7.0 kcal/mol, barrier 41.6 kcal/mol
- C=C=C(Cl)CC.C=O: energy change 35.8 kcal/mol, barrier 59.1 kcal/mol
- C/C=C(\Cl)C1(C)CO1: energy change 9.1 kcal/mol, barrier 69.3 kcal/mol
- C=C/C(Cl)=C(\C)CO: energy change 1.1 kcal/mol, barrier 73.2 kcal/mol